Calculated reactions, lowest barriers found (gas phase, no zero-point energy; reactants and products apart; ±0.6 kcal/mol)

reaction, barrier, reaction energy (kcal/mol)
CC(=O)/C=C/S(C)(=O)=O.N -> C/C(O)=C/C(N)S(C)(=O)=O | 14.6 | -14.3
CC(=O)/C=C/S(C)(=O)=O.N -> CC(N)(O)/C=C/S(C)(=O)=O | 31.3 | -8.8
CC(=O)/C=C/S(C)(=O)=O.N -> C=CS(C)(=O)=O.CC(N)=O | 62.3 | -8.4
C=CC(=O)CC(C)C.N -> CC(C)C/C(O)=C/CN | 19.8 | -9.0
C=CC(=O)CC(C)C.N -> C=CC(N)(O)CC(C)C | 37.2 | -3.7
C=CC(=O)CC(C)C.N -> CC(C)CC(=O)CCN | 45.2 | -14.1
C=CC(=O)CC(C)C.N -> CC(C)C/C(O)=C\CN | 55.6 | -2.1
C=CC(=O)CC(C)C.N -> CC(C)CC(=O)C(C)N | 58.2 | -16.6
C=CC(=O)CC(C)=O.N -> C=CC(N)(O)CC(C)=O | 28.8 | -8.5
C=CC(=O)CC(C)=O.N -> C.C=CC(=O)CC(N)=O | 76.0 | -12.7